[R]CC(=O)C=C(O)CC#C ([1,5] hydrogen shift): calculated barriers against R (gas phase, no zero-point energy; lowest routes found)

R = methylsulfinyl: C#CC/C(O)=C/C(=O)CS(C)=O → C#CCC(=O)/C=C(\O)CS(C)=O

R,barrier / kJ/mol,reaction energy / kJ/mol
isopropyl,14 ± 2,+2 ± 2
H,15 ± 2,-1 ± 2
trifluoromethyl,15 ± 4,+2 ± 4
methylsulfinyl,16 ± 4,-1 ± 4
4-fluorophenyl,16 ± 5,+2 ± 5
2-furyl,17 ± 2,-7 ± 2
methylthio,17 ± 3,+5 ± 3
4-aminophenyl,19 ± 5,-3 ± 5
allyl,22 ± 2,-1 ± 2
cyano,22 ± 3,+2 ± 3